[1,2] shift of a group: 6 computed examples (electronic energies, gas phase; closed-shell steps only)

(barrier, reaction energy; kJ/mol)
[N-]=[N+]=CC[N+](=O)[O-]>>[N-]=[N+]=CCON=O  200 ± 2  8 ± 2
CC(=O)[C@@]1(C)C=C[C@H]1N=S>>CC(=O)C1(C)C=CC=[N+]1[S-]  95 ± 9  -183 ± 9
CC(=[N+]=[N-])[N+](=O)[O-]>>CC(=[N+]=[N-])ON=O  329 ± 2  33 ± 2
CCC1(Cl)ONCN=C1C>>CCC1(Cl)C(C)=NC[NH+]1[O-]  258 ± 9  68 ± 3
CC(N)=C=S>>CC([S-])=C=[NH2+]  191 ± 2  70 ± 1
BC1(O)CC(Cl)=C1Br>>[OH+]=C1[BH2-]C(Br)=C(Cl)C1  11 ± 2  -69 ± 2